Calculated barriers (gas phase, electronic energies; relative to separate molecules; machine-learned potential, ±4 kJ/mol)

{
 "reactant": "CCCC(=O)F.CPC1=C(C)S1",
 "reactions_kj_mol": [
  {
   "product": "CCC[C@](O)(F)[C@]1(C)S/C1=P/C",
   "barrier": 125,
   "type": "addition"
  },
  {
   "product": "CC1=C(P(C)F)S1.CCCC=O",
   "barrier": 231
  }
 ]
}